Lowest calculated barriers found (gas phase, no zero-point energy; products apart; closed-shell steps only; from a machine-learned potential, ±0.6 kcal/mol)

reactant: CC[C@H](N)[C@H](CN)OP
product: CCC(N)/C=C/N.OP
barrier: 63.8 kcal/mol
reaction energy: 12.1 kcal/mol

reactant: CC[C@H](N)[C@H](CN)OP
product: CCC(N)[C-](C[NH3+])OP
barrier: 70.1 kcal/mol
reaction energy: 65.5 kcal/mol

reactant: CC[C@H](N)[C@H](CN)OP
product: CCC([NH3+])[C-](CN)OP
barrier: 71.2 kcal/mol
reaction energy: 65.5 kcal/mol